Computed reactions, easiest found (gas phase, electronic energies; products apart; ±0.03 eV)

From C=NCC1(N)CCCP1
1. C=NC.NC1=PCCC1; activation energy 1.96 eV, reaction energy +0.58 eV
2. C=NC.N=C1CCCP1; activation energy 2.16 eV, reaction energy +0.75 eV
3. C1CPC2(C1)CNCN2; activation energy 2.36 eV, reaction energy -0.34 eV
4. C=NCC(=N)CCCP; activation energy 2.37 eV, reaction energy +0.53 eV
5. C=[NH+][CH-]C1(N)CCCP1; activation energy 2.65 eV, reaction energy +1.21 eV
6. C=NCC1=CCCP1.N; activation energy 3.17 eV, reaction energy +0.56 eV
7. NC12CCCP1CNC2; activation energy 3.20 eV, reaction energy -0.75 eV
8. C=NCC(=N)PCCC; activation energy 4.36 eV, reaction energy +0.62 eV

From CN(N)CC(C)(O)N[SiH3]
1. CC(=O)CN(C)N.N[SiH3]; activation energy 1.83 eV, reaction energy +0.53 eV
2. C/C(CN(C)N)=N/[SiH3].O; activation energy 2.29 eV, reaction energy +0.76 eV
3. C/C(=C\N(C)N)N[SiH3].O; activation energy 2.70 eV, reaction energy +0.89 eV
4. C.CC1(O)CN(N)[SiH2]N1; activation energy 3.60 eV, reaction energy -0.74 eV
5. C.CN(N)CC(=O)N[SiH3]; activation energy 3.64 eV, reaction energy -0.18 eV
6. C.CN(N)C/C(O)=N/[SiH3]; activation energy 4.39 eV, reaction energy +0.71 eV